Computed reactions, easiest found (electronic energies, gas phase; reactants and products apart; machine-learned potential)

C=CC1(C)CCN1O

| product | reaction energy (kcal/mol) | barrier (kcal/mol) |
|---|---|---|
| C/C=C(/C)CCN=O | -1.7 ± 0.6 | 34.6 ± 0.6 |
| C=CC1(C)CC=N1.O | -20.2 ± 0.6 | 64.0 ± 0.6 |
| CC12CCON1CC2 | -9.9 ± 0.6 | 70.7 ± 0.6 |
| C=CC(C)(CC)N=O | -0.8 ± 0.6 | 94.4 ± 0.6 |


C#CCC1C=COC1

| product | reaction energy (kcal/mol) | barrier (kcal/mol) |
|---|---|---|
| C=C=CC1C=CCO1 | 1.1 ± 0.4 | 42.0 ± 0.4 |
| C#CC/C(C)=C/C=O | -3.8 ± 0.3 | 67.3 ± 0.3 |
| C1=C[C@H]2CO[C@@H](C=1)C2 | 17.2 ± 0.4 | 73.0 ± 0.4 |
| C1=CCOC=1.C=C=C | 75.3 ± 0.4 | 88.6 ± 0.3 |
| C1=C[C@H]2[C@@H]3OC[C@]23C1 | 2.9 ± 0.3 | 131.0 ± 2.1 |


C1#[N+][CH-]CN1.N#CN1CC1N

| product | reaction energy (kcal/mol) | barrier (kcal/mol) |
|---|---|---|
| N#CN(C=N)CC1N=CCN1 | -70.1 ± 0.8 | 26.9 ± 0.9 |
| N=C(N1[C]CN[C]1)N1CC1N | 4.4 ± 0.8 | 35.6 ± 0.8 |